Calculated reaction energies (electronic energies, gas phase; relative to separate molecules; machine-learned potential, ±1 kcal/mol)

Start: C#Cc1coc(Cl)n1.CBCC(N)F

| product | reaction energy (kcal/mol) | kind |
|---|---|---|
| C=C=C1N=C(Cl)O[C@@H]1B(C)C[C@H](N)F | -21.3 | addition |
| CB(C=C=C1COC(Cl)=N1)CC(N)F | -28.0 | addition |
| C=C(NC(F)CBC)c1coc(Cl)n1 | -37.3 | addition |